Isomers, calculated energies in kcal/mol (electronic energies, gas phase; best shapes found; ±0.5 kcal/mol)

isomer,energy
ClC1=CCBNC1,0.0
ClC1=CC2[BH2-][NH+]2C1,42.1
Cl[C@]12[BH2-][C@H]1C=[NH+]C2,50.2
ClC1C[NH+]2[BH-]3C1C32,50.9
BC1C=C(Cl)CN1,58.6
[BH2-]=C1C=C(Cl)C[NH2+]1,67.6
B/C=N/CC(=C)Cl,69.9
Cl[C@]12CB[C@H]1NC2,70.6
[BH3-]C1=C(Cl)C[NH+]=C1,72.4

isomer,energy
S=C(Cl)CCl,0.0
S/C(Cl)=C/Cl,6.0
C=C(Cl)SCl,6.5
ClC1(Cl)CS1,7.1